[R]CN with silane: calculated barriers against R (gas phase, electronic energies; reactants and products apart; closed-shell steps only; lowest routes found)

R = hydroxymethyl: NCCO.[SiH4] → NC([SiH3])CO.[H][H]

| R | barrier (kJ/mol) | reaction energy (kJ/mol) |
|---|---|---|
| 2-thienyl | 324 ± 3 | +32 ± 2 |
| bromo | 327 ± 1 | +31 ± 1 |
| dimethylphosphino | 329 ± 2 | +28 ± 2 |
| methyl | 332 ± 1 | +36 ± 1 |
| H | 336 ± 1 | +33 ± 1 |
| hydroxymethyl | 339 ± 2 | +37 ± 2 |
| methoxy | 340 ± 2 | +46 ± 1 |